Calculated relative energies of isomers, kJ/mol (gas phase, electronic energies; best shapes found)

isomer,energy
C[C@H]1[C@@](C)(CO)C=N[C@@]1(C)S,0
CCC(C)(/C=N\C(C)=S)CO,53 ± 3
C[C@H]1[C@@](C)(CO)C=[NH+][C@@]1(C)[S-],76 ± 3

isomer,energy
CC1=CC(C)(O)CC=C1,0
C=CC/C(C)=C\C(C)=O,45 ± 2
C=C/C=C(C)\C=C(\C)O,59 ± 2